Isomers by computed energy, kcal/mol (gas phase, no zero-point energy; best shapes found; ±0.7 kcal/mol)

isomer,energy
C#CC(C)=C=NC(C)=O,0
C#CC#C/N=C(/C)OC,24
C#CC#CNC(=C)OC,34

isomer,energy
C=C(C)C(=O)C(C)(C)C#N,0
COC1=CCCC1(C)C#N,4
C=C=C(OC)C(C)(C)C#N,36
COC#CCN=C=C(C)C,78